[1,5] hydrogen shift, calculated barrier and reaction energy (gas phase, no zero-point energy; closed-shell steps only; ±0.5 kcal/mol)

(barrier, reaction energy; kcal/mol)
SCCC(Cl)c1cccs1>>SCC/C(Cl)=C1/C=CCS1  94  14
C=CCC[O-]>>[CH-]=CCCO  18  16
C=CCC([O-])NC(C)=O>>C=CCC(O)NC(=C)[O-]  22  6
C=C1C=NBNC1>>CC1=CN=BNC1  98  34
C=CCC(C)[O-]>>[CH-]=CCC(C)O  18  18
C#CCC([O-])CC=C>>[C-]#CCC(O)CC=C  28  1
C=C(CC[O-])S(C)(=O)=O>>[CH-]=C(CCO)S(C)(=O)=O  14  10
C=CCC([O-])CC(C)=O>>C=CCC(O)CC(=C)[O-]  9  -8
C=C(CN)CC[O-]>>C=C([CH-]N)CCO  20  10
C=C(F)CC[O-]>>[CH-]=C(F)CCO  11  9